Loss of hydrogen, calculated barrier and reaction energy (gas phase, no zero-point energy; products apart; closed-shell steps only)

barrier, reaction energy in kcal/mol
NNC[SiH3] → C1NN[SiH2]1.[H][H]: 67.0 ± 0.3, 19.7 ± 0.3
C1=CNC=CN1 → [H][H].c1cnccn1: 70.9 ± 0.5, 0.6 ± 0.4
C=CC1=C(CC)C(C)C1 → CC1=C2C(=CC1)CC2C.[H][H]: 116.1 ± 2.0, 32.9 ± 0.4
CC(C)(C)OCO → CC(C)(C)OC=O.[H][H]: 85.6 ± 0.3, 9.1 ± 0.3
CCC/N=N/CF → CC/C=N/N=C/F.[H][H]: 82.2 ± 0.5, 21.4 ± 0.5
CP(C)C1=C(O)C1F → CP(C)C1=C(F)C1=O.[H][H]: 82.3 ± 0.6, 25.9 ± 0.6
CC(C#CN)CO → CC(=C=C=N)CO.[H][H]: 87.2 ± 0.5, 34.7 ± 0.5
O[C@H]1NCC[C@@]1(F)Cl → O=C1NCCC1(F)Cl.[H][H]: 83.7 ± 0.6, 10.5 ± 0.6
CCNSCS → CCNSC=S.[H][H]: 86.5 ± 0.4, 26.2 ± 0.4
C/C=C1\NC1F → C=CC1=NC1F.[H][H]: 64.8 ± 0.4, 26.7 ± 0.4
CN=C1NON1 → C=NC1=NON1.[H][H]: 58.3 ± 0.4, 28.8 ± 0.4
NNC[SiH3] → NN1C[SiH2]1.[H][H]: 76.5 ± 0.3, 38.1 ± 0.3